Calculated reaction path (gas phase, electronic energies; ±0.7 kcal/mol)

COc1ccc(NC(N)=S)cc1 → COc1ccc(NC(=N)S)cc1 ([1,3] hydrogen shift)

Start (Å)
N 1.948 2.499 -0.804
C 2.299 1.698 -1.836
S 3.428 2.151 -2.970
N 1.692 0.485 -1.894
C 0.674 0.000 -1.036
C -0.550 -0.402 -1.575
C -1.543 -0.909 -0.758
C -1.339 -1.001 0.622
O -2.377 -1.499 1.338
C -2.195 -1.611 2.737
C -0.124 -0.597 1.168
C 0.882 -0.114 0.332
H 1.114 2.313 -0.274
H 2.285 3.442 -0.857
H 1.922 -0.038 -2.721
H -0.716 -0.313 -2.640
H -2.491 -1.230 -1.163
H -3.119 -2.027 3.124
H -2.018 -0.634 3.190
H -1.367 -2.278 2.976
H 0.065 -0.671 2.227
H 1.839 0.166 0.750

Saddle point (Å), 39.5 kcal/mol above the start
N 1.960 2.626 -0.774
C 2.202 1.735 -1.704
S 3.405 2.404 -2.754
N 1.645 0.517 -1.861
C 0.631 -0.007 -1.021
C -0.580 -0.432 -1.570
C -1.566 -0.961 -0.760
C -1.368 -1.051 0.621
O -2.402 -1.567 1.331
C -2.232 -1.666 2.732
C -0.165 -0.624 1.175
C 0.835 -0.115 0.347
H 1.244 2.453 -0.078
H 2.905 3.330 -1.516
H 1.870 0.027 -2.707
H -0.743 -0.339 -2.635
H -2.506 -1.296 -1.171
H -3.156 -2.084 3.116
H -2.064 -0.683 3.179
H -1.401 -2.326 2.983
H 0.017 -0.695 2.236
H 1.782 0.187 0.771

Product (Å), 15.3 kcal/mol from the start
N 1.833 2.723 -0.591
C 2.141 1.906 -1.513
S 3.376 2.332 -2.713
N 1.669 0.621 -1.733
C 0.645 0.051 -0.940
C -0.548 -0.375 -1.524
C -1.537 -0.962 -0.755
C -1.360 -1.108 0.622
O -2.396 -1.675 1.294
C -2.247 -1.820 2.693
C -0.175 -0.681 1.214
C 0.827 -0.117 0.426
H 1.087 2.344 -0.010
H 3.373 3.622 -2.366
H 1.711 0.307 -2.688
H -0.702 -0.240 -2.587
H -2.462 -1.298 -1.198
H -3.167 -2.272 3.046
H -2.108 -0.852 3.176
H -1.405 -2.470 2.935
H -0.008 -0.792 2.273
H 1.760 0.186 0.880

Bond lengths, start to saddle to product (Å; atoms in order): N1–H14 1.00, 1.39, 2.52; S3–H14 2.73, 1.63, 1.34


CN1N=CCC1O → CN/N=C\CC=O

Start (Å)
C 0.366 -1.830 -0.697
N -0.295 -0.706 -0.066
N -1.301 -0.160 -0.869
C -1.358 1.102 -0.652
C -0.338 1.585 0.335
C 0.591 0.372 0.373
O 1.183 0.084 1.608
H 0.901 -1.533 -1.605
H 1.075 -2.252 0.012
H -0.378 -2.580 -0.952
H -2.132 1.691 -1.119
H -0.791 1.739 1.319
H 0.163 2.504 0.046
H 1.427 0.493 -0.326
H 0.477 -0.224 2.186

Saddle point (Å), 38.0 kcal/mol above the start
C 0.419 -1.717 -0.826
N -0.174 -0.732 0.071
N -1.412 -0.226 -0.423
C -1.382 1.047 -0.306
C -0.118 1.657 0.209
C 0.683 0.431 0.651
O 0.559 0.075 1.947
H 0.660 -1.257 -1.782
H 1.322 -2.097 -0.356
H -0.291 -2.524 -0.980
H -2.270 1.601 -0.579
H -0.296 2.298 1.069
H 0.366 2.243 -0.575
H 1.691 0.388 0.220
H -0.167 -0.904 1.253

Product (Å), 12.5 kcal/mol from the start
C -0.391 -2.237 -1.076
N -0.032 -0.881 -0.694
N -1.151 -0.074 -0.617
C -0.980 1.105 -0.150
C 0.334 1.710 0.250
C 0.930 1.230 1.548
O 0.748 0.130 2.014
H -0.849 -2.218 -2.061
H 0.521 -2.827 -1.128
H -1.085 -2.704 -0.375
H -1.863 1.728 -0.122
H 0.263 2.796 0.281
H 1.076 1.453 -0.520
H 1.599 1.944 2.057
H 0.471 -0.870 0.186

Bond lengths, start to saddle to product (Å; atoms in order): N2–C6 1.46, 1.56, 3.23; O7–H15 0.96, 1.40, 2.10; N2–H15 2.43, 1.19, 1.01


COC1(C)CCCCN1 → CC1=NCCCC1.CO (loss of methanol)

Start (Å)
C -0.021 1.331 -2.017
O 0.698 0.843 -0.906
C 0.357 -0.486 -0.452
C 0.547 -1.490 -1.577
C -1.061 -0.507 0.108
C -1.279 0.630 1.113
C -0.012 0.892 1.944
C 0.862 -0.355 1.958
N 1.271 -0.797 0.621
H -1.103 1.253 -1.875
H 0.250 0.817 -2.941
H 0.236 2.383 -2.115
H -0.131 -1.303 -2.408
H 1.574 -1.444 -1.942
H 0.361 -2.491 -1.195
H -1.195 -1.477 0.590
H -1.790 -0.460 -0.700
H -2.114 0.370 1.763
H -1.563 1.539 0.583
H -0.272 1.172 2.965
H 0.554 1.713 1.507
H 1.764 -0.194 2.546
H 0.316 -1.168 2.444
H 2.175 -0.415 0.379

Saddle point (Å), 44.8 kcal/mol above the start
C 1.157 1.551 -2.225
O 0.996 0.900 -1.017
C -0.124 -0.999 -0.152
C -0.055 -1.527 -1.534
C -1.428 -0.820 0.542
C -1.470 0.547 1.255
C -0.116 0.908 1.884
C 0.811 -0.305 1.913
N 0.955 -0.846 0.566
H 0.614 1.042 -3.046
H 2.209 1.594 -2.545
H 0.792 2.590 -2.211
H -0.655 -0.904 -2.195
H 0.967 -1.546 -1.896
H -0.476 -2.537 -1.541
H -1.520 -1.619 1.285
H -2.251 -0.934 -0.159
H -2.260 0.517 2.005
H -1.734 1.305 0.521
H -0.241 1.286 2.898
H 0.372 1.664 1.274
H 1.802 -0.043 2.273
H 0.414 -1.091 2.560
H 1.660 -0.373 -0.055

Product (Å), 2.0 kcal/mol from the start
C 2.924 0.902 -2.080
O 2.800 1.093 -0.690
C -0.520 -0.795 -0.198
C -0.492 -1.236 -1.625
C -1.786 -0.968 0.596
C -2.133 0.322 1.361
C -0.867 1.022 1.884
C 0.355 0.120 1.733
N 0.519 -0.283 0.338
H 1.969 1.033 -2.601
H 3.318 -0.090 -2.327
H 3.619 1.647 -2.461
H -1.222 -0.673 -2.209
H 0.499 -1.093 -2.049
H -0.768 -2.288 -1.699
H -1.613 -1.773 1.315
H -2.610 -1.283 -0.042
H -2.804 0.072 2.182
H -2.682 0.991 0.699
H -0.983 1.315 2.926
H -0.676 1.931 1.312
H 1.259 0.634 2.051
H 0.245 -0.772 2.359
H 2.072 0.528 -0.379

Bond lengths, start to saddle to product (Å; atoms in order): O2–C3 1.45, 2.37, 3.85; N9–H24 1.01, 1.05, 1.89; O2–H24 2.33, 1.73, 0.97